Substituent effects on [R]NC(=O)NC(F)F, calculated (gas phase, no zero-point energy; products apart; closed-shell steps only; lowest routes found; ±0.7 kcal/mol)

R = tert-butyl: CC(C)(C)NC(=O)NC(F)F → CC(C)(C)N=C=O.NC(F)F

| R | barrier (kcal/mol) | reaction energy (kcal/mol) |
|---|---|---|
| isopropenyl | 52.5 | +18.4 |
| tert-butyl | 52.9 | +18.7 |
| H | 55.0 | +19.0 |
| trimethylsilyl | 55.9 | +10.6 |
| amino | 58.2 | +29.0 |